Computed reactions and their energies (electronic energies, gas phase; reactants and products apart; closed-shell steps only; ±0.7 kcal/mol)

From CN[C@](C)(C(C)C)[C@@H](C)O
* CC=O.CNC(C)C(C)C, ΔE 12.9 kcal/mol  (loss of acetaldehyde)
* C=C(NC)C(C)O.CCC, ΔE 14.3 kcal/mol

From CC(=O)/C=C/O.CS
* CSC(O)CC(C)=O, ΔE -20.4 kcal/mol  (addition)
* CSC(CO)C(C)=O, ΔE -18.3 kcal/mol  (addition)

From C#C/C=C\O.C=[N+](C)[O-]
* C#C[C@H]1CN(C)O[C@H]1O, ΔE -27.4 kcal/mol  ([3+2] cycloaddition)
* CN1CC(/C=C\O)=CO1, ΔE -42.6 kcal/mol  ([3+2] cycloaddition)

From CC[C@H]1O[C@]1(C)[C@H](C)[C@H](C)S
* CCC(=O)[C@H](C)[C@H](C)[C@H](C)S, ΔE -19.6 kcal/mol
* C=C([C@H](C)[C@H](C)S)[C@H](O)CC, ΔE -4.6 kcal/mol
* CC[C@@H](O)/C(C)=C(\C)[C@H](C)S, ΔE -6.0 kcal/mol
* C/C=C/[C@](C)(O)[C@H](C)[C@H](C)S, ΔE -6.8 kcal/mol
* CC/C=[O+]\[C-](C)[C@H](C)[C@H](C)S, ΔE 48.7 kcal/mol  (ring opening)